Calculated reactions, lowest barriers found (electronic energies, gas phase; products apart)

CCN(C)CNCCl

| product | barrier (kcal/mol) | reaction energy (kcal/mol) |
|---|---|---|
| C=NCN(C)CC.Cl | 29.0 ± 0.6 | 20.9 ± 0.6 |
| C/C=N/C.CNCCl | 79.9 ± 2.1 | 13.1 ± 0.6 |

C/C=C1\CN\C1=C(/C)N

| product | barrier (kcal/mol) | reaction energy (kcal/mol) |
|---|---|---|
| CCC1=C(C(C)=N)NC1 | 34.4 ± 0.6 | -2.7 ± 0.6 |

CCC#CCOCNBr

| product | barrier (kcal/mol) | reaction energy (kcal/mol) |
|---|---|---|
| C=C=CCC.O=CNBr | 46.8 ± 0.6 | -5.7 ± 0.6 |
| C=NBr.CCC#CCO | 54.7 ± 0.6 | 12.3 ± 0.6 |
| C=C=C(CC)OCNBr | 72.4 ± 0.6 | -3.2 ± 0.6 |
| C=C=C=CC.OCNBr | 75.2 ± 0.6 | 19.6 ± 0.7 |

C=C(S)CCN=N

| product | barrier (kcal/mol) | reaction energy (kcal/mol) |
|---|---|---|
| S=C1CCNNC1 | 23.9 ± 0.5 | -11.7 ± 0.5 |
| NN1CCC(=S)C1 | 24.5 ± 0.6 | -10.8 ± 0.5 |
| SC1=CCNNC1 | 50.1 ± 0.5 | -9.6 ± 0.5 |
| CC(=S)CCN=N | 54.4 ± 0.5 | -5.0 ± 0.5 |
| SC1CC=NNC1 | 66.8 ± 0.5 | -21.9 ± 0.5 |